Isomers by computed energy, kcal/mol (gas phase, electronic energies; best shapes found; from a machine-learned potential, ±0.7 kcal/mol)

CC(=O)C1CC=CSC1 < C=CCS/C=C/C(C)=O < C=CCC(C=S)C(C)=O < C=C[C@H]1S[C@@H]1/C=C(/C)O < CC(=O)C(C=S)C1CC1 < C=CCSC1C=C(C)O1 < C=CCSC=C=C(C)O
0, 19, 22, 25, 28, 47, 49

---

C/N=C1/CCC(=O)OC1O < C/N=C(\C=O)CCC(=O)O < CN1OC(=O)CC/C1=C/O
0, 1, 41

---

OCC/C=C/CC(C=S)CO ≈ OCC/C=C\CC(C=S)CO < C=CC(CCO)S/C=C/CO
0, 0, 2

---

CC(=O)OC/C=C/S/C=C\P(C)C < C=CC(OC(C)=O)S/C=C\P(C)C < C=CC(OC(=C)O)S/C=C\P(C)C
0, 1, 28

---

CC[C@]12CCP[C@H]1CCO2 < C=C1CCPC1CCOC < C=PC(CCOC)C(=C)C < COCC[C@H]1P[C@H]2C[C@@]12C
0, 25, 42, 46

---

COCCC1C=CCS1 < C=CCC(C=S)COC < C=CCS/C=C/COC < C=C[CH-]/[S+]=C\CCOC
0, 20, 22, 50

---

OC1(F)C=CCCC1 < OC1(CF)C=CCC1 < CC/C=C\C(=O)CF < C=CCCC(=O)CF < FC[C@]12CCC[C@H]1O2
0, 13, 20, 21, 23

---

N#CC1=C([O-])OC(=O)C1CC=O < N#CC1=C([O-])OC(=O)C1/C=C/O < N#CC1=C([O-])OC(=O)[C@]12C[C@H]2O
0, 11, 14

---

C=C/N=C\NCC1(C=O)CP1 < C=C=N[C@H]1NC[C@]2(CO1)CP2 < C=C=NC1NCC(CP)=CO1 < C=C=N[C@H]1NC[C@H](C=P)CO1 < C=C=NC1NC/C(=C\P)CO1 < C=C=N/C=N/CC1(CO)CP1
0, 10, 12, 16, 17, 18

---

ClC/N=C1/CCNSC1 ≈ ClCNC1=CCNSC1 < NC/C=C(\C=S)NCCl < ClC[N-]C1=CCN[SH+]C1
0, 0, 4, 67